C[Si](C)(C)CN=C=O with 6 partners: lowest calculated barriers found (gas phase, no zero-point energy; relative to separate molecules; closed-shell steps only; from a machine-learned potential)

hydrogen chloride: C[Si](C)(C)CNC(=O)Cl, barrier 18 ± 1 kcal/mol, ΔE -16 ± 1 kcal/mol
methanethiol: CSC(=O)NC[Si](C)(C)C, barrier 31 ± 1 kcal/mol, ΔE -22 ± 1 kcal/mol
hydrogen sulfide: C[Si](C)(C)CNC(=O)S, barrier 32 ± 1 kcal/mol, ΔE -18 ± 1 kcal/mol
water: C[Si](C)(C)CNC(=O)O, barrier 36 ± 1 kcal/mol, ΔE -23 ± 1 kcal/mol
phosphine: C[Si](C)(C)CNC(=O)P, barrier 43 ± 1 kcal/mol, ΔE -16 ± 1 kcal/mol
cyclopentadiene: C[Si](C)(C)C/N=C(/O)C1C=C=CC1, barrier 102 ± 1 kcal/mol, ΔE +60 ± 2 kcal/mol